Isomers, calculated energies in kJ/mol (gas phase, electronic energies; best shapes found)

CCCCBSC  0
CCCC1[BH2-][S+]1C  93 ± 2
C[BH2-]/[S+]=C/CCC  147 ± 2

---

CC1(C)BN[C@H](O)[C@H]1Cl  0
CC(C)(BN)C(Cl)C=O  23 ± 3
CC(C)(BN)/C(Cl)=C/O  50 ± 3
CC1(C)B(N)[C@H](O)[C@@H]1Cl  63 ± 3
CC(C)(BN)C(Cl)[C]O  213 ± 3

---

C=C1C[C@H](NO)SC[C@H]1N  0
C=C(C/C=N/O)C(N)CS  23 ± 3
C=C(C)C(N)CS/C=N\O  25 ± 3
C=C(/C=C/NO)C(N)CS  66 ± 3
C=CCC(NO)SCC=N  81 ± 3

---

C/C(F)=C(/Cl)c1ccco1  0
C=C(F)C(Cl)c1ccco1  18 ± 3
C=C(F)/C=C1/C=CC(Cl)O1  37 ± 3
F[C@H]1C[C@@]1(Cl)c1ccco1  60 ± 3
C=C=CC(=O)C(Cl)C(=C)F  136 ± 3

---

CC1=CC=CCC1(C)C  0
C=C1C=CCCC1(C)C  1 ± 2
CC1=C(C)CC(C)C=C1  1 ± 2
CC1C=CC=CC1(C)C  12 ± 2
CC1=CC[C@@H]2C[C@@]1(C)C2  43 ± 2
CC1(C)[C@H]2CC=C[C@]21C  58 ± 2

---

NCNC1=NCC1  0
NC/N=C1\CCN1  7 ± 2
NCNC1=CCN1  68 ± 2

---

CC(C)CC(=O)SPS  0
C=C(OC(C)C)SPS  107 ± 3
C/C(OC(C)C)=[S+]\P[S-]  134 ± 3

---

C=C1CCC(F)(OC=O)C1  0
C=C1C=CC(F)(OCO)C1  75 ± 3
OCOCC1=CCC(F)=C1  120 ± 3
OCOCC1=CC=C(F)C1  120 ± 3
FC12CC=C(COCO1)C2  138 ± 3
F[C@]12C[C@@]3(COCO1)C[C@H]32  229 ± 3

---

O=C1C(=S)C(F)=CN=C1O  0
FC1=CNC2=C(OO2)C1=S  363 ± 3
OOC1=C=NC=C(F)C1=S  475 ± 9

---

CC1(S)CCC=C(NBr)C1=O  0
CC1(S)CCC/C(=N/Br)C1=O  3 ± 3
C[C@]12CCC/C(=N/Br)[C@@]1(O)S2  9 ± 3
C=CCC(=N/Br)/C(O)=C(/C)S  125 ± 3
CC(=S)CCCC(=C=O)NBr  142 ± 3
C=C(S)CCCC(=C=O)NBr  162 ± 3